Calculated reactions (electronic energies, gas phase; products apart; closed-shell steps only; from a machine-learned potential, ±4 kJ/mol)

CN(/C=C/C(C)(C)C)C[CH2:1][C:2](=O)[OH:3] → CN(/C=C/C(C)(C)C)C[CH3:1].O=[C:2]=[O:3] (loss of carbon dioxide): broken C1–C2, O3–H4; formed C1–H4; barrier 328 kJ/mol; energy change -21 kJ/mol